Ring opening, calculated (gas phase, electronic energies; closed-shell steps only; from a machine-learned potential)

barrier, reaction energy in kJ/mol
- C=C(C)[BH2-]OC1=CC[NH+]=C1 → C=C/C(C=N)=[O+]/[BH2-]C(=C)C: 133 ± 3, 36 ± 3
- OP1CNC1 → C=[NH+]C[P-]O: 204 ± 8, 142 ± 9
- OCC1C(F)=CN1S → OC/C=C(F)/C=N/S: 90 ± 2, -88 ± 2
- O=C1OCN2OC=NN12 → O=C1OCN=[N+]1/N=C\[O-]: 10 ± 3, -85 ± 3
- CC1CC(Br)=C1C1=CC(=N)C1 → C=C(C=C=N)C1=C(Br)CC1C: 157 ± 3, 13 ± 3
- C[C@H]1C=C(S)[C@H]1N → C/C=C/C(S)=C\N: 156 ± 2, -49 ± 2
- C[C@H]1OC2=C[C@@H]1[C@@H]2N → CC1C=C/C(=C\N)O1: 21 ± 9, -428 ± 9
- S=C(N=C(Cl)Cl)C1=NNC1 → C=C(N=N)C(=S)N=C(Cl)Cl: 128 ± 3, -5 ± 3
- CCCC1=CC(O)N1C → CCCC(/C=C/O)=N\C: 88 ± 3, -62 ± 3
- COC1=NC1(C)O → CO[C]/N=C(\C)O: 112 ± 2, 34 ± 2
- CC/N=C(/C)N1C=CC1 → C=C/C=N/C(C)=N\CC: 131 ± 3, -79 ± 3
- CC1=C(C)NSNC1 → C/C([NH-])=C(\C)C[NH+]=S: 164 ± 9, 120 ± 9
- Nc1con(N)c1=S → N/C(C=O)=C(\[S-])N=[NH2+]: 36 ± 2, -105 ± 2
- C1=C2O[SiH2]CC12 → [C]1C=CC[SiH2]O1: 82 ± 2, -19 ± 2
- CC1(S)CNO1 → CC(=[SH+])CN[O-]: 171 ± 9, 90 ± 9